[R]CC(=O)OC(C)=O with hydroxylamine (addition): calculated barriers against R (gas phase, no zero-point energy; relative to separate molecules; lowest routes found; ±0.8 kcal/mol)

R = carboxy: CC(=O)OC(=O)CC(=O)O.NO → CC(=O)OC(O)(CC(=O)O)NO

barrier, kcal/mol
C#CCC(=O)OC(C)=O.NO → C#CCC(O)(NO)OC(C)=O: 23.2
CC(=O)OC(=O)CCC#N.NO → CC(=O)OC(O)(CCC#N)NO: 26.2
CC(=O)OC(=O)Cc1ccc(C#N)cc1.NO → CC(=O)OC(O)(Cc1ccc(C#N)cc1)NO: 26.4
CC(=O)OC(=O)CN(C)C.NO → CC(=O)OC(O)(CN(C)C)NO: 26.6
CC(=O)OC(=O)CC(=O)O.NO → CC(=O)OC(O)(CC(=O)O)NO: 26.7
CC(=O)OC(=O)CC1CCC1.NO → CC(=O)OC(O)(CC1CCC1)NO: 27.3
CC(=O)OC(=O)COc1ccccc1.NO → CC(=O)OC(O)(COc1ccccc1)NO: 27.8
CSCC(=O)OC(C)=O.NO → CSCC(O)(NO)OC(C)=O: 29.6
CC(=O)OC(=O)CCN.NO → CC(=O)OC(O)(CCN)NO: 29.6
CC(=O)OC(=O)CO.NO → CC(=O)OC(O)(CO)NO: 30.4
CC(=O)OC(=O)CB(O)O.NO → CC(=O)OC(O)(CB(O)O)NO: 31.2